Calculated reaction energies (gas phase, electronic energies; closed-shell steps only; ±2 kcal/mol)

reactant: C/C=C/N=[N:1]\[SiH:2](C)[CH2:3]N
product: C/C=C/[N-]/[N+:1](=[SiH:2]\C)[CH2:3]N
bonds: broken Si2–C3; formed N1–C3
reaction energy: +21.2 kcal/mol